Calculated reactions (electronic energies, gas phase; relative to the pair in contact; products in contact; closed-shell steps only; machine-learned potential, ±0.6 kcal/mol)

reactant: C#Cc1ccc(Cl)[cH:1]c1.C[O-:2]
product: C#Cc1ccc(Cl)[c-:1]c1.C[OH:2]
bonds: broken C1–H3; formed H3–O2
barrier: 2 kcal/mol
reaction energy: -1 kcal/mol

reactant: C#Cc1ccc(Cl)c[cH:1]1.C[O-:2]
product: C#Cc1ccc(Cl)c[c-:1]1.C[OH:2]
bonds: broken C1–H3; formed H3–O2
barrier: 3 kcal/mol
reaction energy: 1 kcal/mol

reactant: C[O-:2].Clc1ccc(C#[CH:1])cc1
product: C[O:2]/[CH:1]=[C-]\c1ccc(Cl)cc1
bonds: formed C1–O2
barrier: 7 kcal/mol
reaction energy: -15 kcal/mol

reactant: C#[C:1]c1ccc(Cl)cc1.C[O-:2]
product: [CH-]=[C:1](c1ccc(Cl)cc1)[O:2]C
bonds: formed C1–O2
barrier: 10 kcal/mol
reaction energy: -11 kcal/mol

reactant: FC#[CH:1].[Br-:2]
product: F/[C-]=[CH:1]\[Br:2]
bonds: formed C1–Br2
barrier: 18 kcal/mol
reaction energy: 18 kcal/mol

reactant: C#C[CH2:1]C=C.C[S-:2]
product: C#C[CH-:1]C=C.C[SH:2]
bonds: broken C1–H3; formed H3–S2
barrier: 15 kcal/mol
reaction energy: 12 kcal/mol

reactant: C#[C:1]CC=C.C[S-:2]
product: [CH-]=[C:1](CC=C)[S:2]C
bonds: formed C1–S2
barrier: 20 kcal/mol
reaction energy: 17 kcal/mol

reactant: C#C[CH2:1][CH:2]=C.C[S-:3]
product: C#C[CH2-:1].C=[CH:2][S:3]C
bonds: broken C1–C2; formed C2–S3
barrier: 45 kcal/mol
reaction energy: 35 kcal/mol

reactant: C#[C:1][CH2:2]C=C.C[S-:3]
product: C#[C-:1].C=C[CH2:2][S:3]C
bonds: broken C1–C2; formed C2–S3
barrier: 50 kcal/mol
reaction energy: 22 kcal/mol

reactant: C[Si](C)(C)[C:2]#[CH:1].O=P(O)([O-:3])[OH:4]
product: C[Si](C)(C)[C:2](=[CH2:1])[O:3]P(=O)(O)[O-:4]
bonds: broken O4–H5; formed C1–H5, C2–O3
barrier: 30 kcal/mol
reaction energy: -12 kcal/mol

reactant: C[Si:3](C)([C:2]#[CH:1])[CH3:4].O=P(O)([O-:5])[OH:6]
product: C[Si:3](C)([C:2](=[CH2:1])[CH3:4])[O:5]P(=O)(O)[O-:6]
bonds: broken Si3–C4, O6–H7; formed C1–H7, C2–C4, Si3–O5
barrier: 32 kcal/mol
reaction energy: -49 kcal/mol

reactant: C#C[Si:1](C)(C)[CH3:2].O=[N+:3]=[O:4]
product: C#C[Si:1](C)(C)[O:4][N+:3](=O)[CH3:2]
bonds: broken Si1–C2; formed Si1–O4, C2–N3
barrier: 17 kcal/mol
reaction energy: -68 kcal/mol

reactant: CC(=O)NC#[CH:1].O=[N+:2]=O
product: CC(=O)[NH+]=C=[CH:1][N+:2](=O)[O-]
bonds: formed C1–N2
barrier: 7 kcal/mol
reaction energy: -18 kcal/mol

reactant: CC(=O)NC#[CH:1].O=[N+:2]=[O:3]
product: CC(=O)[NH+]=C=[CH:1][O-:3].[O+]#[N:2]
bonds: broken N2–O3; formed C1–O3
barrier: 14 kcal/mol
reaction energy: -36 kcal/mol

reactant: C#C[O:1][CH3:2].[F-:3]
product: C#C[O-:1].[CH3:2][F:3]
bonds: broken O1–C2; formed C2–F3
barrier: 4 kcal/mol
reaction energy: -26 kcal/mol

reactant: C#[C:1]OC.[F-:2]
product: [CH-]=[C:1](OC)[F:2]
bonds: formed C1–F2
barrier: 11 kcal/mol
reaction energy: 4 kcal/mol

reactant: COC#[CH:1].[F-:2]
product: COC#[C-:1].[FH:2]
bonds: broken C1–H3; formed H3–F2
barrier: 12 kcal/mol
reaction energy: -3 kcal/mol

reactant: COC#[CH:1].[F-:2]
product: CO/[C-]=[CH:1]\[F:2]
bonds: formed C1–F2
barrier: 15 kcal/mol
reaction energy: 10 kcal/mol

reactant: C#[C:1][O:2][CH3:3].[F-]
product: C#[CH:1].[F-].[O:2]=[CH2:3]
bonds: broken C1–O2, C3–H4; formed C1–H4
barrier: 62 kcal/mol
reaction energy: -15 kcal/mol

reactant: C#Cc1ccc(OC)[cH:1]c1.C=[NH2+:2]
product: C#CC1=C[CH2:1]/C(=[O+]\C)C=C1.C=[NH:2]
bonds: broken N2–H3; formed C1–H3
barrier: 23 kcal/mol
reaction energy: 22 kcal/mol

reactant: C=[NH2+:3].COc1ccc([C:1]#[CH:2])cc1
product: C=[NH+:3]/[CH:2]=[CH:1]/c1ccc(OC)cc1
bonds: broken N3–H4; formed C1–H4, C2–N3
barrier: 45 kcal/mol
reaction energy: -34 kcal/mol

reactant: C#C[CH:1](C)C.[OH-:2]
product: C#C[C-:1](C)C.[OH2:2]
bonds: broken C1–H3; formed H3–O2
barrier: 5 kcal/mol
reaction energy: -1 kcal/mol

reactant: C#[C:1]C(C)C.[OH-:2]
product: [CH-]=[C:1](C(C)C)[OH:2]
bonds: formed C1–O2
barrier: 13 kcal/mol
reaction energy: -6 kcal/mol

reactant: CC(C)C#[CH:1].[OH-:2]
product: CC(C)/[C-]=[CH:1]\[OH:2]
bonds: formed C1–O2
barrier: 16 kcal/mol
reaction energy: -4 kcal/mol

reactant: C(c1ccncc1)#[CH:1].[N-]=[N+]=[N-:2]
product: [N-]=[N+]=[N:2][CH:1]=C=C1C=C[N-]C=C1
bonds: formed C1–N2
barrier: 15 kcal/mol
reaction energy: 8 kcal/mol

reactant: [N+](=[N-:3])=[N-:4].c1cc([C:2]#[CH:1])ccn1
product: c1cc(-[c:2]2[cH:1][n:3]n[n-:4]2)ccn1
bonds: formed C1–N3, C2–N4
barrier: 21 kcal/mol
reaction energy: -62 kcal/mol

reactant: C#C[c:1]1ccnc[cH:2]1.[N+](=[N-:3])=[N-:4]
product: C#C[C@:1]12C=CN=C[C@H:2]1[N-:4]N=[N:3]2
bonds: formed C1–N3, C2–N4
barrier: 37 kcal/mol
reaction energy: 30 kcal/mol

reactant: C#C[C:1](C)(C)[CH3:2].[Br-:3]
product: C#C[C-:1](C)C.[CH3:2][Br:3]
bonds: broken C1–C2; formed C2–Br3
barrier: 74 kcal/mol
reaction energy: 71 kcal/mol

reactant: F[C:1]#[CH:2].[OH3+:3]
product: F[C:1](=[CH2:2])[OH2+:3]
bonds: broken O3–H4; formed C1–O3, C2–H4
barrier: 6 kcal/mol
reaction energy: -29 kcal/mol

reactant: F[C:1]#[CH:2].[OH3+:3]
product: F/[CH:1]=[CH:2]/[OH2+:3]
bonds: broken O3–H4; formed C1–H4, C2–O3
barrier: 26 kcal/mol
reaction energy: -25 kcal/mol